Computed reactions, easiest found (electronic energies, gas phase; relative to separate molecules; products apart, ions in contact; closed-shell steps only)

Reactions of C=C(F)OC#CC#CC
  C#CF.CC#CC=C=O   barrier 2.61 ± 0.03 eV   reaction energy +0.91 ± 0.03 eV
  CC1=C=C=C2OC2(F)C1   barrier 3.03 ± 0.03 eV   reaction energy +2.38 ± 0.03 eV
  C=C=C=C=COC(=C)F   barrier 3.39 ± 0.03 eV   reaction energy +0.08 ± 0.03 eV
  C#COC#CC#CC.F   barrier 3.80 ± 0.03 eV   reaction energy +1.92 ± 0.03 eV

* * *

Reactions of C=C(CC)C1(C)OC[SiH2]1
  CC/C(C)=C(\C)[SiH2]C=O   barrier 2.16 ± 0.03 eV   reaction energy -0.60 ± 0.03 eV
  C=C(CC)C(C)=[SiH2].C=O   barrier 2.37 ± 0.09 eV   reaction energy +1.28 ± 0.03 eV
  C=C(CC)C(=C)[SiH2]CO   barrier 2.53 ± 0.03 eV   reaction energy -0.35 ± 0.03 eV
  C=C(CC)C(C)=O.C=[SiH2]   barrier 2.56 ± 0.03 eV   reaction energy +0.78 ± 0.03 eV

* * *

Reactions of C[C@@]1(N)C(=N)CO[C@@H]1Cl
  CC(=N)C(Cl)OC[C]N   barrier 3.00 ± 0.03 eV   reaction energy +2.09 ± 0.03 eV
  C=C1C(=N)COC1Cl.N   barrier 3.03 ± 0.03 eV   reaction energy +0.89 ± 0.03 eV
  CC(N)(C=O)C(=N)CCl   barrier 3.04 ± 0.03 eV   reaction energy +0.16 ± 0.03 eV
  CO[C@H](Cl)[C@](C)(N)C#N   barrier 4.33 ± 0.03 eV   reaction energy +0.21 ± 0.03 eV

* * *

Reactions of Cl[C@@]12CS[C@@H]1O2
  O=C1CSC1Cl   barrier 0.91 ± 0.02 eV   reaction energy -1.21 ± 0.02 eV
  O=CC1(Cl)CS1   barrier 1.53 ± 0.02 eV   reaction energy -0.99 ± 0.02 eV
  C=C(Cl)OC=S   barrier 2.24 ± 0.02 eV   reaction energy -0.57 ± 0.02 eV

* * *

Reactions of C=C(CC(C)=O)C(C)Cl
  C=CC(=C)CC(C)=O.Cl   barrier 2.22 ± 0.03 eV   reaction energy +0.74 ± 0.03 eV
  CC(Cl)=C1CC(C)(O)C1   barrier 2.69 ± 0.03 eV   reaction energy +0.63 ± 0.03 eV
  CC(Cl)C1(C)CC(=O)C1   barrier 2.90 ± 0.09 eV   reaction energy +0.08 ± 0.03 eV
  CC(=O)[C@@H]1C[C@H]1[C@H](C)Cl   barrier 2.99 ± 0.03 eV   reaction energy +0.10 ± 0.03 eV
  C=C(O)CC(=C)C(C)Cl   barrier 3.00 ± 0.03 eV   reaction energy +0.54 ± 0.03 eV
  C/C(Cl)=C1\COC(C)C1   barrier 3.45 ± 0.09 eV   reaction energy +0.18 ± 0.03 eV

* * *

Reactions of O=CB1OCCCO1
  O=CBOCCC=O   barrier 2.99 ± 0.02 eV   reaction energy +2.14 ± 0.02 eV
  [OH+]=C[B-]12OCC1CO2   barrier 3.57 ± 0.03 eV   reaction energy +3.56 ± 0.03 eV
  C=CCOB(O)C=O   barrier 3.71 ± 0.02 eV   reaction energy +0.41 ± 0.02 eV
  O=CCCOB1CO1   barrier 3.96 ± 0.09 eV   reaction energy +1.43 ± 0.02 eV

* * *

Reactions of C=C(N)[C@@]1(CC)OCS[C@@H]1C
  CC/C(=C(/C)N)C(C)SC=O   barrier 2.21 ± 0.03 eV   reaction energy -0.19 ± 0.03 eV
  CC[C@]1(C(C)=N)OCS[C@@H]1C   barrier 2.76 ± 0.03 eV   reaction energy -0.15 ± 0.03 eV

* * *

Reactions of CC(C)(C)N=C=C=S
  C=C(C)C.N#CC=S   barrier 1.40 ± 0.09 eV   reaction energy -0.37 ± 0.09 eV
  CC([S-])=C=[N+]=C(C)C   barrier 3.16 ± 0.09 eV   reaction energy -0.08 ± 0.09 eV
  CC(=C=S)N=C(C)C   barrier 3.30 ± 0.09 eV   reaction energy -0.80 ± 0.09 eV

* * *

Reactions of C[C@@](F)(OP)[C@H](F)S
  CC(=O)C(F)S.FP   barrier 2.14 ± 0.02 eV   reaction energy +0.29 ± 0.02 eV
  CC(F)(C=S)OP.F   barrier 2.16 ± 0.02 eV   reaction energy +0.67 ± 0.02 eV
  C/C(OP)=C(\F)S.F   barrier 2.59 ± 0.02 eV   reaction energy +0.93 ± 0.03 eV
  C=C(OP)C(F)S.F   barrier 2.62 ± 0.02 eV   reaction energy +0.91 ± 0.02 eV
  C[C@H](F)[C@H](F)S.O=P   barrier 2.85 ± 0.09 eV   reaction energy +0.78 ± 0.02 eV
  C=C(F)C(F)S.OP   barrier 3.14 ± 0.02 eV   reaction energy +1.09 ± 0.02 eV

* * *

Reactions of C=C1NC1=O.N#CC1=C(F)C1
  N#C[C@@]1(CC2=NC2=O)C[C@H]1F   barrier 0.85 ± 0.04 eV   reaction energy -2.63 ± 0.03 eV
  N=C(CC1=NC1=O)C1=C(F)C1   barrier 1.01 ± 0.03 eV   reaction energy -0.90 ± 0.03 eV

* * *

Reactions of C=C(N)N(C)SC(=S)N(C)O
  C/N=C(/N)CSC(=S)N(C)O   barrier 1.24 ± 0.03 eV   reaction energy -0.52 ± 0.03 eV
  C=C([NH-])[NH+](C)SC(=S)N(C)O   barrier 2.42 ± 0.04 eV   reaction energy +1.96 ± 0.03 eV
  CC(=N)N(C)SC(=S)N(C)O   barrier 2.46 ± 0.03 eV   reaction energy -0.46 ± 0.03 eV
  C=C(N)N(C)S/C(=N\C)SO   barrier 2.83 ± 0.10 eV   reaction energy -0.69 ± 0.03 eV
  C=C(NC(=S)N(C)O)N(C)S   barrier 3.13 ± 0.03 eV   reaction energy +0.24 ± 0.03 eV
  CN1OCC(N)N(C)SC1=S   barrier 3.27 ± 0.03 eV   reaction energy +0.04 ± 0.03 eV

* * *

Reactions of C[C@@H]([C@H](Cl)CN)N(P)CBr
  C=N[C@@H](C)[C@H](Cl)CN.PBr   barrier 1.72 ± 0.03 eV   reaction energy +0.48 ± 0.03 eV
  C/C(=C/CN)N(P)CBr.Cl   barrier 2.47 ± 0.03 eV   reaction energy +0.78 ± 0.03 eV
  C/C(=C/C[NH3+])N(P)CBr.[Cl-]   barrier 2.76 ± 0.03 eV   reaction energy +0.33 ± 0.03 eV
  C/C=C(\Cl)CN.PNCBr   barrier 3.27 ± 0.03 eV   reaction energy +0.74 ± 0.03 eV
  C.NC/C(Cl)=C/N(P)CBr   barrier 4.33 ± 0.09 eV   reaction energy +0.89 ± 0.03 eV